Addition, calculated (electronic energies, gas phase; relative to separate molecules; closed-shell steps only; ±0.6 kcal/mol)

reaction energy in kcal/mol
Br.CCCC#N → CCCC(=N)Br: -4.9
N#CCC=O.S → N=C(S)CC=O: -7.9
C=CCCC#N.c1c[nH]cn1 → C=C(CCC#N)C1N=CCN1: 3.1
C#N.CC(C)CC#N → [C-]#[N+]C(=N)CC(C)C: 10.5
C=P.COCCC#N → COCC(C#N)PC: -28.3
C=CC=C.CCC#N → C/C=C\CC(C)C#N: -22.0